Computed reactions, easiest found (gas phase, electronic energies; products apart; closed-shell steps only)

From CCN1CC1F
* C/C=N/C(C)F, activation energy 59 ± 1 kcal/mol; ΔE = -25 ± 1 kcal/mol
* CC/N=C(/C)F, activation energy 60 ± 2 kcal/mol; ΔE = -28 ± 1 kcal/mol
* C/C=N/CCF, activation energy 60 ± 1 kcal/mol; ΔE = -17 ± 1 kcal/mol
* CC/N=C/CF, activation energy 65 ± 2 kcal/mol; ΔE = -14 ± 1 kcal/mol
* CCN1C=C1.F, activation energy 69 ± 1 kcal/mol; ΔE = 55 ± 1 kcal/mol
* C=C.FC1CN1, activation energy 80 ± 1 kcal/mol; ΔE = 23 ± 1 kcal/mol
* C1=NC1.CCF, activation energy 94 ± 1 kcal/mol; ΔE = 29 ± 1 kcal/mol

* * *

From COCC1=NON1
* COCC(=N)N=O, activation energy 25 ± 2 kcal/mol; ΔE = -25 ± 2 kcal/mol
* COC1N/C1=[NH+]\[O-], activation energy 64 ± 1 kcal/mol; ΔE = 1 ± 1 kcal/mol

* * *

From FC(=S)C1(F)CNC1
* C=NC/C(F)=C(/F)S, activation energy 35 ± 1 kcal/mol; ΔE = 3 ± 1 kcal/mol
* F[C@]12CNC[C@@]1(F)S2, activation energy 47 ± 1 kcal/mol; ΔE = -16 ± 1 kcal/mol
* F.FC(=S)C1=CNC1, activation energy 66 ± 1 kcal/mol; ΔE = 5 ± 1 kcal/mol
* FC12CN(C1)C2(F)S, activation energy 70 ± 1 kcal/mol; ΔE = 26 ± 1 kcal/mol
* FCC1(C(F)=S)CN1, activation energy 80 ± 1 kcal/mol; ΔE = -3 ± 1 kcal/mol

* * *

From C=C(CO)CC(C)=C=S
* C[C@]12C[C@@]1(CO)CC2=S, activation energy 25 ± 1 kcal/mol; ΔE = 2 ± 1 kcal/mol
* C=C1COC(=S)C(C)C1, activation energy 52 ± 1 kcal/mol; ΔE = -23 ± 1 kcal/mol
* C=C1CC(CO)CC1=S, activation energy 68 ± 2 kcal/mol; ΔE = -22 ± 1 kcal/mol